Computed activation energies (electronic energies, gas phase; closed-shell steps only; from a machine-learned potential)

From C/C(Br)=C\N(C)C

| product | barrier (kcal/mol) | kind |
|---|---|---|
| Br.C=C=CN(C)C | 64.6 ± 0.5 | loss of hydrogen bromide |
| Br.CC#CN(C)C | 64.8 ± 0.5 | loss of hydrogen bromide |
| C/C(=C\Br)N(C)C | 93.0 ± 2.1 |  |